Addition, calculated (gas phase, electronic energies; relative to separate molecules; closed-shell steps only; ±0.8 kcal/mol)

(barrier, reaction energy; kcal/mol)
C=CC(C)SN.C=NCC(=S)Cl → C=NCC(Cl)SC/C=C(\C)SN: 23.1, -22.5
C#COC(=C)C.OC1=NCC1O → C=C(C)O/C=C/N1CC(O)C1=O: 32.1, -62.1
C#CN(C)CN.N[C@H](O)[C@@H]1CO1 → C=C(O[C@@H](N)[C@@H]1CO1)N(C)CN: 34.5, -35.7
FC1=CNNC1.NC(=O)S → N[C@](O)(S)[C@]1(F)C=NNC1: 39.3, -15.8
C/C=C1\OP1C.N=C(O)C(N)=O → C[C@H](OC(=N)C(=N)O)[C@@H]1OP1C: 49.1, -7.7
C/C=C1\OP1C.N=C(O)C(N)=O → CCC1(NC(=O)C(=N)O)OP1C: 56.7, -24.8